[R]CC(N)=O with hydrogen cyanide (addition): computed barriers against R (electronic energies, gas phase; relative to separate molecules; closed-shell steps only; lowest routes found; machine-learned potential, ±3 kJ/mol)

R = difluoromethyl: C#N.NC(=O)CC(F)F → N=CNC(=O)CC(F)F

R,barrier relative to R = H / kJ/mol,reaction energy / kJ/mol
carboxy,21,-39
H,0,-54
allyl,7,-39
difluoromethyl,8,-36
propynyl,20,-42
methoxymethyl,5,-32
(R = H: 267 kJ/mol)